Isomers, calculated energies in eV (gas phase, no zero-point energy; best shapes found)

C#CCC(N)C(=O)O  0.00
C#CCC(N)=C(O)O  0.87 ± 0.02
C=C=CO/C(O)=C/N  1.58 ± 0.02

N#CCC(NBr)C(=O)O  0.00
N=C1CC(NBr)C(=O)O1  0.05 ± 0.03
N#CCC(NBr)=C(O)O  0.66 ± 0.03
N#CCC1N(Br)C1(O)O  1.42 ± 0.03

N=C(Cl)[C@@H]1C=N[C@H]1S  0.00
N/C(Cl)=C1/C=NC1S  0.10 ± 0.02
NC(Cl)=C=C/N=C/S  0.54 ± 0.02
N/C(Cl)=C1/C=[NH+]C1[S-]  0.63 ± 0.03
NC(S)(Cl)C1=CN=C1  1.78 ± 0.02

CC(=O)[C@@H]1C[C@H](/C=N/S)O1  0.00
C[C@]1(O)/C(=N/S)[C@H]2C[C@@H]1O2  0.21 ± 0.09
C=C(O)[C@@H]1C[C@H](/C=N/S)O1  0.42 ± 0.09
C=C[C@@H](N=S)[C@](C)(O)C=O  0.48 ± 0.09
C=C[C@@](C)(O)[C@@H](C=O)N=S  0.58 ± 0.09
C[C@@]1(O)[C@@H]2C[C@@H](O2)[C@H]1N=S  0.95 ± 0.09